COc1ccccc1 with 8 partners: lowest calculated barriers found (electronic energies, gas phase; relative to separate molecules)

- isoprene → COC1=C[C@@H]2CC=C(C)C[C@@H]2C=C1 (barrier 39.1 ± 0.5 kcal/mol, reaction energy -9.9 ± 0.6 kcal/mol)
- ozone → CO[C@@]12C=CC=C[C@@H]1OOO2 (barrier 9.9 ± 0.4 kcal/mol, reaction energy -26.8 ± 0.5 kcal/mol)
- methyl vinyl ether → COC1=C[C@@H]2C=C[C@H]1C[C@H]2OC (barrier 38.4 ± 0.5 kcal/mol, reaction energy 2.3 ± 0.5 kcal/mol)
- imidazole → COC1=C[C@@H]2[C@H](C=C1)[C@H]1C=N[C@@H]2N1 (barrier 42.7 ± 0.9 kcal/mol, reaction energy 26.6 ± 0.9 kcal/mol)
- 2-methoxybutadiene → COC1=CC[C@@]2(OC)C=CC=C[C@H]2C1 (barrier 42.1 ± 0.7 kcal/mol, reaction energy -5.9 ± 0.6 kcal/mol)
- hydrogen chloride → COC1(Cl)C=CCC=C1 (barrier 34.9 ± 0.7 kcal/mol, reaction energy 16.7 ± 0.7 kcal/mol)
- phosphaethene → CO[C@]12C=C[C@H](C=C1)PC2 (barrier 18.9 ± 0.8 kcal/mol, reaction energy -4.5 ± 0.7 kcal/mol)
- methylborane → CBC1C=CC(OC)=CC1 (barrier 15.0 ± 0.7 kcal/mol, reaction energy 2.7 ± 0.8 kcal/mol)